Addition, calculated barrier (electronic energies, gas phase; relative to separate molecules; closed-shell steps only; machine-learned potential)

barrier in kcal/mol
C#COC(C)C.C/C=N/CNC | CN/C=N/C(C)/C=C/OC(C)C | 34.1 ± 0.8
CCOOC#N.N[C]C1=CC1N | CCOO/C=N/C(=N)C1=CC1N | 28.7 ± 2.2
C/C=C/C=C=O.SC1=C(Cl)SC1 | C=C[C@H](C=C=O)[C@]1(Cl)SC[C@H]1S | 34.6 ± 0.8
C=C(S)C(C)=N.C=NNCN | CC(=N)C(=S)CN(C)NCN | 80.9 ± 0.8
C#CC#CCN.CC1=CC1(O)F | CC1=CC1(F)OC=C=C=CCN | 56.4 ± 0.8
BrC=C1CCC1.C=C(C)[SiH2]O | C=C(C)[SiH2]OC1(CBr)CCC1 | 51.0 ± 0.8
C/C(N)=C(\S)Br.CC/C=N/CN | CC[C@H](/N=C\N)[C@](S)(Br)[C@H](C)N | 43.1 ± 0.9
B/C=C/CN.BN=C=O | B=NC(=O)C(B)CCN | 29.9 ± 0.6
C/C=C/C=C=O.SC1=C(Cl)SC1 | CC/C=C\C(=O)SC1=C(Cl)SC1 | 23.1 ± 0.8
C/C(N)=C(\S)Br.CC/C=N/CN | C=C(N)C(S)(Br)N(CN)CCC | 50.2 ± 0.9